Easiest reactions found, calculated (electronic energies, gas phase; ±0.6 kcal/mol)

O=C=C=N/C(Cl)=C/[SiH3]
1. O=C=C1N=C(Cl)C1[SiH3]; Ea = 32 kcal/mol; reaction energy -12 kcal/mol  (ring closure (ring of 4))
2. O=C=C/N=C(\Cl)C=[SiH2]; Ea = 58 kcal/mol; reaction energy -14 kcal/mol  ([1,5] hydrogen shift)